Isomers by computed energy, kcal/mol (electronic energies, gas phase; best shapes found; ±0.7 kcal/mol)

CC(=O)NC1(C#N)CC=C(C)N1 < CC#CCC(N)(C#N)NC(C)=O < CC#CCC(N)(C#N)/N=C(/C)O < CC#CCC(N)(C#N)/N=C(\C)O
0.0, 25.7, 34.2, 38.8

CC1=C(C(=O)F)C(F)C1 < C[C@@]1(F)C[C@H](F)C1=C=O < O=C[C@]12C[C@@]1(F)C[C@@H]2F < C=C(F)CC(F)C#CO
0.0, 17.0, 29.1, 47.2

O=C1C(Cl)=C(O)OCC1OO < O=CCOC(O)=C=C(O)OCl < O=C=C=C(OCl)C(CO)OO < OOC1COC(O)=C=C1OCl
0.0, 28.1, 77.7, 88.5

C=C1CN(C)[C@@H]2SP1[C@@H]2F < C=C1CN(C)C=C(F)P1S < C=C1CC(F)(/C=N/C)P1S < C=CCN(C)/C=C(/F)P=S < C=C(CN(C)/C=C/F)P=S < [CH2-][N+]1=CC(F)=P(S)=C(C)C1
0.0, 2.7, 11.6, 15.4, 17.4, 47.1